Calculated reactions (gas phase, electronic energies; products in contact; ±2 kJ/mol)

NCC[O:1][P:2](=O)([O-])[OH:3] → NCC[OH:1].O=[P:2]([O-])=[O:3] (fragmentation): broken O1–P2, O3–H4; formed O1–H4; barrier 164 kJ/mol, energy change 74 kJ/mol

N[CH2:4][CH2:1][O:2]P([O-])(O)=[O:3] → N[CH:4]=[CH2:1].[O-]P(O)(=[O:2])[OH:3] (fragmentation): broken C1–O2, C4–H5; formed O3–H5; barrier 199 kJ/mol, energy change 3 kJ/mol

O=[P:1]([O-])(OCC[NH2:3])[OH:2] → O=[P:1]1([O-])OCC[NH:3]1.[OH2:2] (loss of water): broken P1–O2, N3–H4; formed P1–N3, O2–H4; barrier 255 kJ/mol, energy change 35 kJ/mol


C[C:5](=O)[NH:4][CH2:1][O:2]P([O-])(O)=[O:3] → C[C:5](=O)[O:3]P([O-])(O)=[O:2].[CH2:1]=[NH:4] (fragmentation): broken C1–O2, N4–C5; formed O3–C5; barrier 172 kJ/mol, energy change 66 kJ/mol

CC(=O)[NH:2]C[O:1]P(=O)([O-])O → C/C([O-])=[N:2]/C[OH+:1]P(=O)([O-])O ([1,3] hydrogen shift): broken N2–H3; formed O1–H3; barrier 214 kJ/mol, energy change 166 kJ/mol